Easiest reactions found, calculated (gas phase, no zero-point energy; products apart; closed-shell steps only; from a machine-learned potential)

{"reactant": "CCOCC(C)OC", "reactions_kcal_mol": [{"product": "C=C.COC(C)CO", "barrier": 72.2, "reaction_energy": 16.3, "error": 0.3, "type": "loss of ethylene"}, {"product": "C/C=C\\OCC.CO", "barrier": 72.4, "reaction_energy": 14.4, "error": 0.3, "type": "loss of methanol"}, {"product": "C/C=C/OCC.CO", "barrier": 73.3, "reaction_energy": 13.3, "error": 0.3, "type": "loss of methanol"}, {"product": "CC.COC(C)C=O", "barrier": 89.5, "reaction_energy": 4.4, "error": 0.4, "type": "loss of ethane"}]}

{"reactant": "C[C@@]1(Br)C[C@]1(N)CN=O", "reactions_kcal_mol": [{"product": "C=C(C)C(N)(Br)CN=O", "barrier": 26.9, "reaction_energy": -10.6, "error": 0.7}, {"product": "C=C(N)C(C)(Br)CN=O", "barrier": 36.8, "reaction_energy": -11.1, "error": 0.7}, {"product": "C=NO.CC1(Br)CC1=N", "barrier": 46.6, "reaction_energy": 20.0, "error": 0.6}, {"product": "C[C@@]1(Br)C[C@]1(N)/C=N/O", "barrier": 63.0, "reaction_energy": -16.6, "error": 0.6, "type": "[1,3] hydrogen shift"}, {"product": "Br.C=C1CC1(N)CN=O", "barrier": 64.3, "reaction_energy": 32.2, "error": 0.6, "type": "loss of hydrogen bromide"}, {"product": "Br.CC1=CC1(N)CN=O", "barrier": 66.0, "reaction_energy": 39.5, "error": 0.7, "type": "loss of hydrogen bromide"}]}

{"reactant": "C=CCC(N)=C=CC=O", "reactions_kcal_mol": [{"product": "C=CCC(C#CN)C=O", "barrier": 39.7, "reaction_energy": 8.2, "error": 0.6, "type": "[3,3] sigmatropic shift"}, {"product": "C=CCC(=N)C1=CC1O", "barrier": 46.0, "reaction_energy": 23.4, "error": 0.6}, {"product": "N=C1CCC/C1=C\\C=O", "barrier": 67.3, "reaction_energy": -35.1, "error": 2.1}, {"product": "N=C1CCC/C1=C/C=O", "barrier": 74.9, "reaction_energy": -34.1, "error": 2.1}]}

{"reactant": "N=CC1=NCCCC1", "reactions_kcal_mol": [{"product": "N=C=C1CCCCN1", "barrier": 62.9, "reaction_energy": 19.4, "error": 0.6, "type": "[1,3] hydrogen shift"}, {"product": "N/C=C1\\CCCC=N1", "barrier": 86.7, "reaction_energy": 1.1, "error": 0.6, "type": "[1,5] hydrogen shift"}, {"product": "N/C=C1/CCC2CN12", "barrier": 87.5, "reaction_energy": 22.1, "error": 0.6}, {"product": "C1=NC12CCCCN2", "barrier": 91.1, "reaction_energy": 29.3, "error": 0.6}, {"product": "C#N.C1=NCCCC1", "barrier": 102.9, "reaction_energy": 15.4, "error": 2.1, "type": "loss of hydrogen cyanide"}]}

{"reactant": "CC1(C)CCOC(C)(Br)O1", "reactions_kcal_mol": [{"product": "CC(=O)OC(C)(C)CCBr", "barrier": 48.4, "reaction_energy": -10.7, "error": 0.7}, {"product": "CC1(C)CCOC(CBr)O1", "barrier": 64.6, "reaction_energy": 6.5, "error": 0.7}, {"product": "C=C(Br)OCCC(C)(C)O", "barrier": 75.3, "reaction_energy": 23.9, "error": 0.7}, {"product": "C=C(Br)OC(C)(C)CCO", "barrier": 79.0, "reaction_energy": 28.1, "error": 0.7}]}

{"reactant": "C=C[C@@H]1CO[C@@H](C)CC1(C)C", "reactions_kcal_mol": [{"product": "C=C(C)CC(C)OC/C=C\\C", "barrier": 64.2, "reaction_energy": 22.6, "error": 0.5}, {"product": "C#C.CC1CC(C)(C)CCO1", "barrier": 122.8, "reaction_energy": 38.4, "error": 0.4, "type": "loss of acetylene"}]}